Ring closure (ring of 4), calculated (electronic energies, gas phase; closed-shell steps only; machine-learned potential, ±0.6 kcal/mol)

barrier, reaction energy in kcal/mol
C/C=C(Cl)/C(F)=C\Cl>>C[C@H]1C(Cl)=C(F)[C@H]1Cl  42  +3
C=NC(N)=C=C(O)CO>>NC1=NC/C1=C(/O)CO  27  -19
C/C=C(Br)/C(C)=N/N>>CC1=C(Br)C(C)N1N  40  +19
C=C(C#CC)C=C=O>>CC#CC1=CC(=O)C1  29  0
CC/C(O)=C/C=C(\C)NO>>CC[C@]1(O)C=C[C@@]1(C)NO  53  +14
C/C=C/C=C(/F)Br>>C[C@H]1C=C[C@@]1(F)Br  43  +7